Lowest calculated barriers found (gas phase, no zero-point energy; reactants and products apart; closed-shell steps only; machine-learned potential)

Reactions of C=NCOC(C)(C)F

| product | barrier (kJ/mol) | reaction energy (kJ/mol) |
|---|---|---|
| C=NCF.CC(C)=O | 206 ± 2 | 40 ± 2 |
| C=NCOC(=C)C.F | 218 ± 2 | 81 ± 2 |
| CC1(C)C=NCO1.F | 273 ± 2 | -14 ± 2 |
| C=C(C)F.C=NCO | 311 ± 2 | 108 ± 2 |
| C=NCC.CC(=O)F | 360 ± 2 | -7 ± 2 |
| C=NC=O.CC(C)F | 398 ± 9 | 41 ± 2 |

---

Reactions of C=C(CC)ONCC

| product | barrier (kJ/mol) | reaction energy (kJ/mol) |
|---|---|---|
| CC=N.CCC(C)=O | 125 ± 3 | -147 ± 2 |
| C=C(O)CC.CC=N | 276 ± 2 | -98 ± 2 |
| C=C(CC)OCNC | 328 ± 2 | -104 ± 2 |

---

Reactions of CO[C@H](Cl)[SiH2][C@@](C)(N)N(C)[SiH3]

| product | barrier (kJ/mol) | reaction energy (kJ/mol) |
|---|---|---|
| COC[Si@H](Cl)[C@@](C)(N)N(C)[SiH3] | 143 ± 3 | -150 ± 3 |
| COC[SiH2]C(C)(N)N(C)[SiH2]Cl | 195 ± 3 | -151 ± 3 |
| CC(=N)N(C)[SiH3].COC([SiH3])Cl | 214 ± 3 | 35 ± 3 |
| CO/C=[SiH]/C(C)(N)N(C)[SiH3].Cl | 243 ± 3 | 173 ± 3 |
| CN[SiH3].COC(Cl)[SiH2]C(C)=N | 254 ± 3 | 60 ± 3 |
| CO[SiH2]N(C)C(C)(N)[SiH2]CCl | 285 ± 3 | -171 ± 3 |
| C=C([SiH2]C(Cl)OC)N(C)[SiH3].N | 299 ± 3 | 47 ± 3 |
| C.COC(Cl)[SiH2]C(=N)N(C)[SiH3] | 319 ± 9 | 15 ± 3 |

---

Reactions of O=Cc1ccnc(CC(=O)O)n1

| product | barrier (kJ/mol) | reaction energy (kJ/mol) |
|---|---|---|
| O=CC1=CC=N/C(=C/C(=O)O)N1 | 269 ± 4 | 34 ± 4 |
| O.O=C=Cc1nccc(C=O)n1 | 326 ± 4 | 130 ± 4 |

---

Reactions of OCc1ccncn1

| product | barrier (kJ/mol) | reaction energy (kJ/mol) |
|---|---|---|
| C1=CC2(CO2)NC=N1 | 206 ± 3 | 136 ± 2 |
| [C-]#[N+]/C=C\C(=N)CO | 404 ± 2 | 197 ± 2 |
| OC[n+]1[c-]ccnc1 | 452 ± 2 | 185 ± 2 |
| C=O.c1cncnc1 | 459 ± 2 | 99 ± 2 |
| OCC1=C=CN=CN1 | 517 ± 2 | 232 ± 2 |

---

Reactions of C#CC(=S)CC.C/C=C1/CC1Br

| product | barrier (kJ/mol) | reaction energy (kJ/mol) |
|---|---|---|
| CCC1=C=C[C@H](C)[C@@]2(C[C@@H]2Br)S1 | 80 ± 4 | -138 ± 4 |
| C#C[C@](S)(CC)[C@@]1(C=C)C[C@@H]1Br | 110 ± 4 | -106 ± 4 |
| C#C[C@](S)(CC)[C@H](C)C1=C(Br)C1 | 144 ± 4 | -25 ± 4 |
| C/C=C1/CC1(Br)C=C=C(S)CC | 211 ± 4 | -108 ± 4 |

---

Reactions of COCc1nccc(OC)n1

| product | barrier (kJ/mol) | reaction energy (kJ/mol) |
|---|---|---|
| COC1C=CN2COCC2=N1 | 408 ± 9 | 78 ± 3 |
| C=O.COCC1N=C=CC=N1 | 516 ± 3 | 384 ± 3 |
| COCC1=NC=C=C(OC)N1 | 533 ± 3 | 210 ± 3 |

---

Reactions of Sc1ncccn1

| product | barrier (kJ/mol) | reaction energy (kJ/mol) |
|---|---|---|
| S=c1nccc[nH]1 | 133 ± 2 | 22 ± 2 |